Loss of ethylene, calculated (electronic energies, gas phase; products apart; closed-shell steps only; ±0.6 kcal/mol)

reaction energy, barrier in kcal/mol
- CCC(ON)C(C)=O → C/C(O)=C\ON.C=C: 41.2, 63.6
- CCC(=C=N)C(C)CF → C=C.CC(C#CN)CF: 37.4, 62.9
- CC/N=C(\C)CF → C=C.CC(=N)CF: 19.6, 70.4
- CCC(=O)N(C)CC → C=C.CC/C(O)=N/C: 34.9, 69.6
- C=CSC(=O)OCC → C=C.C=CSC(=O)O: 18.9, 52.3
- CCOC1=CCN1O → C=C.O=C1CCN1O: -7.6, 44.8
- CCC(C)(/C=C/[SiH3])OC → C=C.CO/C(C)=C/C[SiH3]: 26.7, 60.6
- C=C(BO)C(C)CC → C/C=C(/C)BO.C=C: 25.1, 58.2
- CCC(C=S)(C=S)NSC → C=C.CSN/C(C=S)=C\S: 18.9, 41.6
- C=C=C=CN(CC)N=N → C=C.C=C=C/C=N/N=N: 15.5, 61.0
- C=C=C(/N=C\N)NCC → C=C.C=CC(=N)/N=C\N: -5.5, 48.1
- C#CC(CC)N=C=O → C=C.C=C=CN=C=O: 26.5, 59.4